Calculated start, saddle point and product (gas phase, no zero-point energy; ±0.8 kcal/mol)

CC(CC1CC1)SCCS → C/C=C/CC(C)SCCS

Start (Å)
C 1.0 -0.2 1.0
C 0.2 0.1 -0.2
C -0.5 -1.2 -0.8
C 0.5 -2.2 -1.3
C 1.0 -3.3 -0.3
C 0.1 -3.6 -1.5
S -1.2 1.2 0.2
C -0.2 2.7 0.6
C -1.0 4.0 0.5
S -2.4 4.0 1.7
H 1.8 -0.9 0.8
H 1.5 0.7 1.5
H 0.4 -0.7 1.8
H 0.8 0.5 -0.9
H -1.1 -0.9 -1.6
H -1.1 -1.6 -0.1
H 1.3 -1.8 -2.0
H 2.0 -3.6 -0.4
H 0.5 -3.3 0.7
H -1.0 -3.8 -1.3
H 0.5 -4.2 -2.3
H 0.3 2.6 1.6
H 0.6 2.8 -0.2
H -1.5 4.0 -0.5
H -0.4 4.8 0.6
H -1.7 4.0 2.8

Saddle point (Å), 70.1 kcal/mol above the start
C 1.2 -0.1 0.8
C 0.0 0.2 -0.1
C -0.8 -1.1 -0.5
C -0.0 -2.0 -1.4
C 0.3 -3.3 -1.1
C 0.7 -4.4 -2.0
S -1.2 1.3 0.7
C -0.1 2.8 1.0
C -0.9 4.1 0.9
S -2.3 4.1 2.1
H 1.9 -0.8 0.3
H 1.8 0.8 1.1
H 0.9 -0.6 1.8
H 0.4 0.7 -1.0
H -1.7 -0.7 -0.9
H -1.0 -1.6 0.5
H 0.3 -1.5 -2.3
H 1.4 -3.3 -1.0
H -0.1 -3.7 -0.2
H 1.1 -4.1 -3.0
H 1.0 -5.3 -1.6
H 0.4 2.7 1.9
H 0.6 2.8 0.2
H -1.4 4.1 -0.1
H -0.3 4.9 1.0
H -1.5 4.0 3.2

Product (Å), -8.2 kcal/mol from the start
C 1.1 -0.1 0.8
C -0.1 0.2 -0.1
C -0.9 -1.1 -0.5
C -0.0 -2.0 -1.3
C 0.5 -3.2 -0.9
C 1.3 -4.1 -1.8
S -1.3 1.3 0.7
C -0.3 2.8 0.9
C -1.1 4.0 0.9
S -2.4 4.1 2.1
H 1.8 -0.8 0.4
H 1.6 0.8 1.1
H 0.7 -0.6 1.8
H 0.3 0.7 -1.0
H -1.8 -0.8 -1.0
H -1.2 -1.6 0.4
H 0.2 -1.7 -2.3
H 2.3 -4.2 -1.4
H 0.3 -3.5 0.1
H 1.4 -3.7 -2.8
H 0.9 -5.1 -1.8
H 0.3 2.7 1.9
H 0.5 2.8 0.1
H -1.6 4.1 -0.1
H -0.4 4.9 1.0
H -1.6 4.0 3.2

Bond lengths, start to saddle to product (Å; atoms in order): C4-C6 1.50, 2.60, 2.51; C5-H18 1.08, 1.16, 2.14; C6-H18 2.22, 1.67, 1.09


C=C(C)OC(F)SC(C)(C)N → C=C(C)N.C=C(C)OC(F)S

Start (Å)
C 2.5 1.8 -0.9
C 1.3 1.5 -1.5
C 1.2 1.3 -2.9
O 0.1 1.4 -0.8
C 0.1 1.3 0.5
F 0.3 2.5 1.1
S -1.5 0.7 1.1
C -1.2 -1.1 1.0
C -2.6 -1.7 1.2
C -0.3 -1.6 2.1
N -0.7 -1.6 -0.3
H 3.4 1.8 -1.4
H 2.6 2.0 0.2
H 0.4 2.0 -3.3
H 0.8 0.3 -3.2
H 2.1 1.5 -3.5
H 0.9 0.6 0.9
H -3.3 -1.4 0.4
H -2.5 -2.8 1.2
H -3.0 -1.4 2.1
H -0.7 -1.3 3.1
H 0.7 -1.2 2.0
H -0.2 -2.7 2.0
H -1.3 -1.2 -1.0
H 0.2 -1.3 -0.4

Saddle point (Å), 35.7 kcal/mol above the start
C 2.0 1.6 -0.7
C 0.7 1.7 -1.0
C 0.3 1.8 -2.5
O -0.3 1.7 -0.2
C -0.1 1.5 1.2
F 0.4 2.7 1.6
S -1.5 1.0 2.0
C -0.5 -1.9 0.5
C -1.9 -2.4 0.3
C -0.0 -1.8 1.8
N 0.1 -1.4 -0.6
H 2.8 1.7 -1.4
H 2.3 1.7 0.4
H -0.3 2.7 -2.6
H -0.3 0.9 -2.7
H 1.2 1.8 -3.1
H 0.7 0.8 1.3
H -2.1 -2.6 -0.8
H -2.0 -3.4 0.8
H -2.6 -1.7 0.7
H -0.6 -0.8 2.1
H 1.0 -1.5 1.9
H -0.4 -2.5 2.5
H -0.4 -1.3 -1.4
H 0.9 -0.8 -0.4

Product (Å), 14.1 kcal/mol from the start
C 1.9 1.5 -0.4
C 0.7 1.8 -1.0
C 0.6 2.2 -2.4
O -0.5 1.9 -0.4
C -0.5 1.4 0.9
F -0.0 2.3 1.8
S -2.3 1.1 1.3
C -0.2 -2.1 0.4
C -1.5 -2.8 0.7
C 0.8 -2.1 1.2
N -0.2 -1.5 -0.9
H 2.8 1.5 -1.0
H 2.0 1.3 0.6
H 0.1 3.2 -2.5
H -0.1 1.5 -2.9
H 1.5 2.2 -2.9
H 0.0 0.5 1.1
H -1.7 -3.6 0.0
H -1.5 -3.2 1.7
H -2.4 -2.1 0.7
H -2.1 0.6 2.5
H 1.7 -1.6 0.9
H 0.8 -2.6 2.2
H -1.1 -1.1 -1.2
H 0.5 -0.9 -1.0

Changing bonds at start, saddle and product (Å; atoms numbered as listed): S7-C8 1.87, 3.43, 3.92; C10-H21 1.09, 1.21, 4.09; S7-H21 2.93, 1.94, 1.34